Lowest calculated barriers found (gas phase, no zero-point energy; reactants and products apart; ±0.6 kcal/mol)

product, reaction energy, barrier (kcal/mol)

From N.N#CCC=C=O
N#CC/C=C(/N)O	-17.7	20.7
N#CCCC(N)=O	-41.3	34.5
N=C1CC1C(N)=O	-2.5	37.8
N=C(N)CC=C=O	-11.1	54.7

---

From N.O=C=CCC1CC1
N/C(O)=C/CC1CC1	-13.9	24.9
N.OC#CCC1CC1	30.3	44.8

---

From CC(=C=O)P(C)C.N
C/C(=C(\N)O)P(C)C	-16.5	27.9
CC(C(N)=O)P(C)C	-33.7	43.0
CP(C)C(C)(N)[C]O	34.8	52.4